Partners for FC/C=C/CCl: lowest computed barriers found (electronic energies, gas phase; relative to separate molecules; closed-shell steps only; machine-learned potential, ±0.03 eV)

- cyclopentadiene → FC[C@H]1[C@H](CCl)[C@@H]2C=C[C@H]1C2 (barrier 0.89 eV, reaction energy -1.33 eV)
- isoprene → CC1=CC[C@H](CF)[C@@H](CCl)C1 (barrier 0.97 eV, reaction energy -2.03 eV)
- formic acid → O=COC(CCl)CCF (barrier 1.50 eV, reaction energy -0.72 eV)
- methyl vinyl ether → CO[C@H](C)[C@H](/C=C\Cl)CF (barrier 1.59 eV, reaction energy -1.06 eV)
- hydrazine → NNC(CCl)CCF (barrier 1.78 eV, reaction energy -0.97 eV)
- hydrogen peroxide → OOC(CF)CCCl (barrier 1.98 eV, reaction energy -0.88 eV)